Calculated start, saddle point and product (gas phase, electronic energies; ±0.6 kcal/mol)

O=C1[C@H]2C=C[C@H](Cl)S[C@@]12Cl → O=C1[C@@H]2C=C[C@@]1(Cl)S[C@H]2Cl ([1,3] shift of a group)

Reactant (Å):
O 1.562 -0.444 -2.145
C 0.540 -0.099 -1.642
C -0.724 -0.513 -0.962
C -0.667 -1.140 0.373
C 0.072 -0.671 1.384
C 0.952 0.530 1.262
Cl 1.361 1.184 2.862
S 0.164 1.910 0.363
C -0.283 0.993 -1.099
Cl -1.190 1.966 -2.227
H -1.550 -0.790 -1.606
H -1.263 -2.029 0.522
H 0.064 -1.168 2.343
H 1.900 0.294 0.779

Transition state (Å), 26.2 kcal/mol above it:
O 1.155 -0.911 -2.185
C 0.513 -0.233 -1.493
C -1.212 -0.264 -0.674
C -0.627 -1.081 0.315
C 0.522 -0.704 0.975
C 0.975 0.680 1.294
Cl 0.569 1.068 3.027
S 0.280 1.996 0.262
C -0.323 0.869 -1.013
Cl -0.867 1.814 -2.398
H -2.162 -0.410 -1.156
H -0.982 -2.097 0.428
H 1.043 -1.458 1.551
H 2.056 0.755 1.277

Product (Å), at -35.6 kcal/mol:
O 1.554 -0.540 -1.952
C 0.796 -0.254 -1.080
C -1.423 -0.143 -0.405
C -0.791 -0.996 0.418
C 0.687 -0.727 0.379
C 1.001 0.581 1.141
Cl 0.379 0.549 2.813
S 0.281 1.932 0.148
C -0.401 0.712 -1.072
Cl -0.828 1.466 -2.577
H -2.484 -0.031 -0.561
H -1.252 -1.722 1.067
H 1.347 -1.539 0.666
H 2.071 0.735 1.223

Changing bonds at start, saddle and product (Å; atoms numbered as listed): C2–C3 1.49, 1.91, 2.32; C2–C5 3.11, 2.51, 1.54


C[C@@]1(N)CC[C@@]1(Br)N=O → C=C(N)CC/C(Br)=N\O

Reactant (Å):
C -1.632 -0.008 0.371
C -0.378 0.344 -0.413
N -0.740 0.743 -1.736
C 0.532 1.322 0.358
C 1.308 0.132 0.964
C 0.750 -0.750 -0.148
Br 1.958 -0.969 -1.635
N 0.250 -2.125 0.105
O 0.349 -2.465 1.259
H -2.164 -0.838 -0.094
H -1.401 -0.290 1.398
H -2.285 0.863 0.386
H 0.077 0.880 -2.316
H -1.326 0.051 -2.184
H 0.027 1.997 1.045
H 1.151 1.895 -0.330
H 2.389 0.207 1.024
H 0.911 -0.190 1.925

Transition state (Å), 13.8 kcal/mol above it:
C 1.652 0.128 -0.179
C 0.469 -0.015 0.684
N 0.507 -0.853 1.712
C -0.599 1.052 0.664
C -1.280 0.777 -0.675
C -1.099 -0.712 -0.806
Br -2.240 -1.797 0.258
N -0.430 -1.373 -1.745
O 0.238 -0.632 -2.549
H 2.079 1.125 -0.055
H 1.356 0.028 -1.243
H 2.407 -0.625 0.041
H 1.189 -1.593 1.705
H -0.351 -1.046 2.205
H -0.164 2.048 0.766
H -1.292 0.891 1.490
H -0.735 1.225 -1.506
H -2.321 1.090 -0.709

Product (Å), at -13.2 kcal/mol:
C 1.877 0.724 0.126
C 0.815 0.230 0.784
N 0.837 -0.948 1.513
C -0.518 0.931 0.762
C -1.276 0.645 -0.544
C -1.467 -0.819 -0.791
Br -2.934 -1.614 0.110
N -0.780 -1.631 -1.491
O 0.353 -1.091 -2.104
H 1.824 1.701 -0.331
H 0.721 -0.404 -1.521
H 2.823 0.200 0.096
H 1.617 -1.558 1.329
H -0.036 -1.447 1.563
H -0.371 2.006 0.847
H -1.118 0.611 1.615
H -0.725 1.064 -1.388
H -2.256 1.119 -0.515

Bond lengths, start to saddle to product (Å; atoms in order): C1–H11 1.09, 1.11, 2.31; C2–C6 1.59, 2.27, 2.96; O9–H11 2.80, 1.84, 0.97


CC1=CN1OC#CCO → CC1=NC1OC#CCO ([1,3] shift of a group)

Reactant (Å):
C 1.880 -2.494 -0.740
C 0.872 -1.768 -1.514
C 0.241 -1.274 -2.527
N -0.253 -0.930 -1.230
O 0.456 0.555 -0.905
C -0.234 1.183 -0.023
C -0.885 1.781 0.805
C -1.649 2.489 1.825
O -1.126 2.332 3.141
H 2.440 -1.776 -0.144
H 2.558 -3.035 -1.392
H 1.387 -3.188 -0.060
H 0.009 -1.058 -3.551
H -1.643 3.560 1.626
H -2.688 2.152 1.791
H -0.786 1.438 3.200

Transition state (Å), 5.2 kcal/mol above it:
C 1.761 -2.696 -0.809
C 0.674 -2.083 -1.567
C 0.077 -1.384 -2.516
N -0.658 -1.823 -1.450
O -0.046 0.066 -0.628
C -0.444 0.968 0.143
C -0.841 1.852 0.890
C -1.323 2.878 1.803
O -0.660 2.880 3.068
H 2.104 -1.947 -0.094
H 2.584 -2.975 -1.458
H 1.391 -3.556 -0.258
H -0.043 -0.807 -3.412
H -1.166 3.871 1.383
H -2.400 2.755 1.955
H -0.430 1.968 3.255

Product (Å), at -51.0 kcal/mol:
C 1.912 -3.251 -0.666
C 0.859 -2.244 -0.458
C 0.281 -0.966 -0.703
N -0.186 -2.035 0.224
O 0.910 0.161 -0.110
C 0.093 1.158 0.112
C -0.629 2.103 0.306
C -1.531 3.212 0.617
O -1.829 3.320 2.001
H 2.875 -2.832 -0.381
H 1.965 -3.521 -1.720
H 1.706 -4.135 -0.068
H -0.338 -0.694 -1.547
H -1.075 4.157 0.333
H -2.447 3.097 0.033
H -1.985 2.434 2.332

Bond lengths, start to saddle to product (Å; atoms in order): N4–O5 1.68, 2.15, 2.48; C3–O5 2.45, 2.38, 1.42